Lowest calculated barriers found (gas phase, electronic energies; reactants and products apart; closed-shell steps only; machine-learned potential)

# CC(N(C)CCO)C(C)(C)N
1. C=O.CC(N(C)C)C(C)(C)N; activation energy 94.5 ± 0.8 kcal/mol, reaction energy 18.7 ± 0.8 kcal/mol  (loss of formaldehyde)
2. CC(C)=N.CCN(C)CCO; activation energy 98.1 ± 0.8 kcal/mol, reaction energy 15.5 ± 0.8 kcal/mol
3. C=C(N(C)CC)C(C)(C)N.O; activation energy 105.1 ± 0.8 kcal/mol, reaction energy 7.9 ± 0.8 kcal/mol  (loss of water)

# CC[C@@H]1C=N[C@@]1(C)CC
1. CC/C=C/N=C(\C)CC; activation energy 35.7 ± 0.6 kcal/mol, reaction energy -7.4 ± 0.6 kcal/mol  (ring opening)
2. CC/C=C\N=C(\C)CC; activation energy 39.8 ± 0.6 kcal/mol, reaction energy -6.7 ± 0.6 kcal/mol  (ring opening)
3. C=C.CCC1(C)C=CN1; activation energy 70.2 ± 0.6 kcal/mol, reaction energy 36.1 ± 0.6 kcal/mol  (loss of ethylene)
4. C=C(CC)C(C=N)CC; activation energy 74.2 ± 0.6 kcal/mol, reaction energy -4.9 ± 0.6 kcal/mol

# NC1CP1F
1. N=CCPF; activation energy 44.4 ± 2.0 kcal/mol, reaction energy -2.0 ± 0.3 kcal/mol
2. CP(F)C=N; activation energy 47.9 ± 0.3 kcal/mol, reaction energy -6.3 ± 0.3 kcal/mol
3. N/C=C/PF; activation energy 49.2 ± 0.3 kcal/mol, reaction energy -5.6 ± 0.4 kcal/mol
4. C=C(N)PF; activation energy 55.1 ± 2.0 kcal/mol, reaction energy -1.8 ± 0.3 kcal/mol
5. NC/C=P\F; activation energy 56.0 ± 0.4 kcal/mol, reaction energy -0.6 ± 0.3 kcal/mol
6. NC/C=P/F; activation energy 56.6 ± 0.4 kcal/mol, reaction energy 0.0 ± 0.3 kcal/mol
7. F.NC1C=P1; activation energy 70.2 ± 0.4 kcal/mol, reaction energy 44.8 ± 0.3 kcal/mol  (loss of hydrogen fluoride)

# CCC(CO)C1(C)CC1
1. C=C[C@@H](C)[C@@H](CC)CO; activation energy 73.9 ± 2.0 kcal/mol, reaction energy -2.3 ± 0.4 kcal/mol
2. C=C(CC)C(CC)CO; activation energy 79.4 ± 2.0 kcal/mol, reaction energy -5.2 ± 0.4 kcal/mol
3. C=O.CCCC1(C)CC1; activation energy 91.5 ± 0.4 kcal/mol, reaction energy 18.6 ± 0.4 kcal/mol  (loss of formaldehyde)

# C=C=NNC.C=NCC(=O)S
1. C=NCC(=S)OC(=C)NNC; activation energy 19.6 ± 0.8 kcal/mol, reaction energy -12.7 ± 0.8 kcal/mol  (addition)

# C#C[C@@]1(CC)C(=C)[C@@]1(N)Br
1. Br.C#CC1(CC)C(=C)C1=N; activation energy 35.2 ± 0.7 kcal/mol, reaction energy 25.9 ± 0.7 kcal/mol  (loss of hydrogen bromide)
2. C#CC1=C(C)C1(N)Br.C=C; activation energy 62.2 ± 0.7 kcal/mol, reaction energy 27.3 ± 0.7 kcal/mol  (loss of ethylene)
3. C=C.C=C=C1C(=C)C1(N)Br; activation energy 63.8 ± 0.7 kcal/mol, reaction energy 33.0 ± 0.8 kcal/mol  (loss of ethylene)

# C=CC(N)(CN)P(C)N
1. C/C=C(\N)P(C)N.C=N; activation energy 48.6 ± 0.6 kcal/mol, reaction energy 19.6 ± 0.6 kcal/mol
2. C=C[C-]([NH3+])P(C)N.C=N; activation energy 59.4 ± 0.6 kcal/mol, reaction energy 64.5 ± 0.6 kcal/mol
3. CP1NCCC1(N)CN; activation energy 69.4 ± 0.6 kcal/mol, reaction energy -8.3 ± 0.6 kcal/mol
4. C=[C-]C([NH3+])(CN)P(C)N; activation energy 70.6 ± 0.6 kcal/mol, reaction energy 67.5 ± 0.6 kcal/mol  ([1,3] hydrogen shift)
5. C/C=C(/N)CN.CP=N; activation energy 78.0 ± 2.1 kcal/mol, reaction energy 28.1 ± 0.6 kcal/mol
6. C=C/C(=C\N)P(C)N.N; activation energy 80.3 ± 0.6 kcal/mol, reaction energy 9.0 ± 0.6 kcal/mol  (loss of ammonia)
7. C=C.CP(N)C(=N)CN; activation energy 95.3 ± 0.6 kcal/mol, reaction energy 20.7 ± 0.6 kcal/mol  (loss of ethylene)
8. C=CC(=N)P(C)N.CN; activation energy 104.9 ± 0.6 kcal/mol, reaction energy 20.8 ± 0.6 kcal/mol  (loss of methylamine)

# CC(=N)C(F)=C(N)N
1. C/C(N)=C(\F)C(=N)N; activation energy 31.2 ± 0.6 kcal/mol, reaction energy -3.1 ± 0.6 kcal/mol  ([1,5] hydrogen shift)
2. CC1=C(F)C(N)(N)N1; activation energy 54.6 ± 0.6 kcal/mol, reaction energy 28.0 ± 0.6 kcal/mol  (ring closure (ring of 4))
3. C=C(N)C(F)=C(N)N; activation energy 66.0 ± 0.6 kcal/mol, reaction energy 9.8 ± 0.6 kcal/mol  ([1,3] hydrogen shift)
4. C.N=C=C(F)C(=N)N; activation energy 87.9 ± 0.6 kcal/mol, reaction energy 38.5 ± 0.6 kcal/mol  (loss of methane)

# N=C1CC2=CNNC12P
1. N=C1CC2=CNN=C12.P; activation energy 42.4 ± 0.6 kcal/mol, reaction energy -8.0 ± 0.7 kcal/mol
2. N=C1CC2=C[N-][NH2+]C12P; activation energy 53.5 ± 0.7 kcal/mol, reaction energy 17.8 ± 0.6 kcal/mol  ([1,2] hydrogen shift)
3. N=CCc1c[nH]nc1P; activation energy 75.4 ± 2.1 kcal/mol, reaction energy -57.5 ± 0.6 kcal/mol
4. CC1=CNNC1(P)C#N; activation energy 76.0 ± 0.6 kcal/mol, reaction energy -35.9 ± 0.6 kcal/mol

# C=C1C[C@@H](C#CC)[C@H]1C
1. C=CC(=C)CC=C=CC; activation energy 45.5 ± 0.4 kcal/mol, reaction energy -3.6 ± 0.4 kcal/mol
2. C=C1CC(C)=C=CC1C; activation energy 49.9 ± 0.5 kcal/mol, reaction energy 2.8 ± 0.4 kcal/mol  ([3,3] sigmatropic shift)
3. CC1=C=CC(C)C12CC2; activation energy 93.5 ± 0.4 kcal/mol, reaction energy 33.2 ± 2.0 kcal/mol

# C=C[C@@]1(O)OO[C@@H]1C
1. C=CC(=O)O.CC=O; activation energy 25.4 ± 2.0 kcal/mol, reaction energy -73.8 ± 0.3 kcal/mol  (retro-[2+2] cycloaddition)
2. C=CC(=O)C(C)OO; activation energy 36.8 ± 0.3 kcal/mol, reaction energy -10.8 ± 0.3 kcal/mol
3. CC=O.OC1=CCO1; activation energy 49.1 ± 2.0 kcal/mol, reaction energy -31.6 ± 0.3 kcal/mol  (loss of acetaldehyde)
4. C=CC(O)(C=C)OO; activation energy 64.5 ± 0.3 kcal/mol, reaction energy 1.6 ± 0.3 kcal/mol

# CC(C)C(C)(C)C=O
1. C=CC.CC(C)=CO; activation energy 56.6 ± 0.3 kcal/mol, reaction energy 31.6 ± 0.3 kcal/mol  (loss of propene)
2. CC(C)=C=O.CCC; activation energy 76.8 ± 0.3 kcal/mol, reaction energy 24.1 ± 0.3 kcal/mol
3. C=C(C)C(C)C.C=O; activation energy 78.6 ± 0.4 kcal/mol, reaction energy 30.5 ± 0.3 kcal/mol  (loss of formaldehyde)